Calculated reactions, lowest barriers found (electronic energies, gas phase; ±1.5 kJ/mol)

Reactions of CC(=O)OCC(=O)CO
* CC1(O)OC=C(CO)O1, barrier 201 kJ/mol, reaction energy 74 kJ/mol
* CC1(O)OC/C(=C/O)O1, barrier 218 kJ/mol, reaction energy 67 kJ/mol
* CC(=O)OCC1(O)CO1, barrier 247 kJ/mol, reaction energy 74 kJ/mol
* CC(=O)O/C=C(\O)CO, barrier 318 kJ/mol, reaction energy 45 kJ/mol
* C=C(O)OCC(=O)CO, barrier 325 kJ/mol, reaction energy 119 kJ/mol